Computed reactions and their energies (gas phase, no zero-point energy; reactants and products apart; machine-learned potential, ±0.6 kcal/mol)

reaction, reaction energy (kcal/mol)
NOC1(N)NC=C1O>>N=C/C(O)=C(/N)ON  -26
NOC1(N)NC=C1O>>N=C/C(O)=C(\N)ON  -21
NOC1(N)NC=C1O>>N=C(ON)/C(O)=C\N  -28
NOC1(N)NC=C1O>>NO[C@@]1(N)N[C@@H]2O[C@@H]21  8
O=CC1=C(S)C1.OCNOCF>>[O-]/C=C1\CC1(S)[NH+](CO)OCF  21
O=CC1=C(S)C1.OCNOCF>>O/C=C1/CC1(S)OCNOCF  -15
O=CC1=C(S)C1.OCNOCF>>O=C[C@@H]1C[C@@]1(S)OCNOCF  -34
COCC(=S)C(C)C>>C=C(S)C(C)C.C=O  11
COCC(=S)C(C)C>>CO/C=C(/S)C(C)C  1
COCC(=S)C(C)C>>COCC(S)=C(C)C  1
COCC(=S)C(C)C>>C=CC.COCC=S  29